Calculated reaction energies (gas phase, electronic energies; relative to separate molecules; products apart, ions in contact; closed-shell steps only; machine-learned potential)

**N[C@H](Br)[C@H]1C=CCC1**
→ [Br-].[NH2+]=CC1C=CCC1: reaction energy 50 ± 2 kJ/mol  (dissociation)

**BC1=NCSC1**
→ BN1[C]CSC1: reaction energy 69 ± 2 kJ/mol  ([1,2] shift of a group)
→ [BH2-]=C1CSC=[NH+]1: reaction energy 26 ± 2 kJ/mol  ([1,2] hydrogen shift)
→ B=C1CSCN1: reaction energy 130 ± 2 kJ/mol  ([1,3] hydrogen shift)

**CC1OC(=C=N)C[SiH2]1**
→ C=C[SiH2]CC(=O)C=N: reaction energy -90 ± 2 kJ/mol
→ CC1[O+]=C(C=N)C[SiH-]1: reaction energy 115 ± 3 kJ/mol  ([1,4] hydrogen shift)
→ C[C@H]1O[C@@]2(C=N2)C[SiH2]1: reaction energy 24 ± 2 kJ/mol

**CC[C@H](C)C[C@H](C)N**
→ C=CCC(C)CC.N: reaction energy 69 ± 2 kJ/mol  (loss of ammonia)
→ C.CC/C=C/C(C)N: reaction energy 81 ± 2 kJ/mol  (loss of methane)
→ C.CCC(C)/C=C/N: reaction energy 73 ± 2 kJ/mol  (loss of methane)

**CCC(C)NC(=O)O**
→ CCC(C)N.O=C=O: reaction energy 24 ± 2 kJ/mol  (loss of carbon dioxide)
→ CCC(C)N=C(O)O: reaction energy 83 ± 2 kJ/mol  ([1,3] hydrogen shift)
→ CCC(C)N=C=O.O: reaction energy 93 ± 2 kJ/mol  (loss of water)
→ C/C=C/C.NC(=O)O: reaction energy 81 ± 2 kJ/mol

**C#CC(=N)F.NC(O)OCF**
→ C#C[C@](N)(F)N[C@H](O)OCF: reaction energy -59 ± 3 kJ/mol  (addition)

**CC1=CC1CS.O=C(F)C#CCl**
→ C[C@]12C(Cl)=C=C(F)O[C@H]1[C@@H]2CS: reaction energy -95 ± 4 kJ/mol  ([4+2] cycloaddition)

**NCC=C=C(F)[SiH3]**
→ NCC=C=C[SiH2]F: reaction energy -246 ± 2 kJ/mol
→ C#CC(F)[SiH3].C=N: reaction energy 117 ± 2 kJ/mol
→ NCCC1=C(F)[SiH2]1: reaction energy -4 ± 2 kJ/mol
→ F.NCC=C=C=[SiH2]: reaction energy 101 ± 2 kJ/mol  (loss of hydrogen fluoride)
→ FC1=C([SiH3])CCN1: reaction energy -144 ± 2 kJ/mol